Easiest reactions found, calculated (electronic energies, gas phase; relative to the pair in contact; products in contact; closed-shell steps only; from a machine-learned potential)

product, barrier, reaction energy (kcal/mol)

Start: N#CCc1ccccc1.[Br-]
N=C=Cc1ccccc1.[Br-]	40.1 ± 0.7	20.9 ± 0.7
Brc1ccccc1.[CH2-]C#N	81.2 ± 0.8	64.5 ± 0.8
N#C[CH-]Br.c1ccccc1	90.0 ± 0.7	59.8 ± 0.8
Start: N#CCc1ccccc1.[Cl-]
Clc1ccccc1.[CH2-]C#N	72.5 ± 0.7	58.1 ± 0.7
C=C1C=CC=CC1Cl.[C-]#N	78.1 ± 0.7	69.3 ± 0.7
N#C[CH-]Cl.c1ccccc1	110.7 ± 2.1	56.2 ± 0.7
Start: CC#Cc1ccccc1.[Cl-]
CCl.[C-]#Cc1ccccc1	104.1 ± 0.7	51.1 ± 0.7
C/[C-]=C1/C=CC=CC=C1Cl	130.9 ± 0.7	75.8 ± 0.8
Start: [Cl-].c1ccc(Cc2ccccc2)cc1
Clc1ccccc1.[CH2-]c1ccccc1	79.5 ± 1.0	65.0 ± 1.0
Start: Brc1ccccc1.[Cl-]
Clc1ccccc1.[Br-]	34.3 ± 0.6	-7.7 ± 0.6
Start: FC(F)(F)c1ccccc1.[CH2-]C#N
N#CCC1C=C[C-](C(F)(F)F)C=C1	11.0 ± 0.9	-3.9 ± 0.9
CC#N.FC(F)(F)c1c[c-]ccc1	19.3 ± 0.9	15.6 ± 0.9
Start: FC(F)c1ccccc1.O=P([O-])(O)O
O=P([O-])(O)OC1CC=CC=C1C(F)F	62.0 ± 1.0	26.0 ± 1.0
Start: COC(=O)c1ccccc1.[F-]
COC([O-])=C1C=CC(F)C=C1	10.5 ± 0.8	8.3 ± 0.8
CF.O=C([O-])c1ccccc1	54.4 ± 0.8	-15.0 ± 0.8
COC(=O)C=C1C=CC=C1.[F-]	114.8 ± 0.8	31.1 ± 0.8
Start: C[Si](C)(C)c1ccccc1.[OH3+]
C.C[Si](C)=C1C=CC=C[CH+]1.O	13.8 ± 0.8	-4.2 ± 0.8
Start: FC(F)(F)c1ccccc1.[OH3+]
F.F[C+](F)c1ccccc1.O	3.6 ± 0.8	-4.1 ± 0.8
FC(F)(F)[C+]1C=CCC=C1.O	11.0 ± 0.8	9.8 ± 0.8
Start: COc1ccccc1.[OH3+]
C[O+]=C1C=CCC=C1.O	0.9 ± 0.4	-12.6 ± 0.4
Start: [OH3+].[SiH3]c1ccccc1
O.[SiH3]C1C=C[CH+]C=C1	2.9 ± 0.6	-15.4 ± 0.7
O.[SiH3]C1=C[CH+]C=CC1	5.0 ± 0.6	2.2 ± 0.6